Calculated barriers (gas phase, no zero-point energy; ±0.03 eV)

Nc1ccc(C/C=N\[OH2+])cc1
* O.[NH+]#CCc1ccc(N)cc1, activation energy 0.57 eV  (loss of water)
* Nc1ccc(C/C=[NH+]\O)cc1, activation energy 1.65 eV  ([1,2] hydrogen shift)
* N=C1C=CC(C/C=N\[OH2+])=CC1, activation energy 3.68 eV  (hydrogen shift)


CC(C)(C)C/C=N\[OH2+]
* C#N.CC[C+](C)C.O, activation energy 0.64 eV
* CC(C)(C)C/C=[NH+]\O, activation energy 1.49 eV  ([1,2] hydrogen shift)
* C=[N+](O)C(C)(C)CC, activation energy 2.19 eV


C/C(=N\[OH2+])C(F)(F)F
* CC#[N+]C(F)(F)F.O, activation energy 0.55 eV  (loss of water)


C=C/C(CB(O)O)=N\[OH2+]
* C=C/C(CB(O)O)=[NH+]\O, activation energy 0.68 eV
* C=CC1=N[OH+]B(O)C1.O, activation energy 0.69 eV  (loss of water)


C=CC/C(S)=N\[OH2+]
* C=CCC1=N[SH+]1.O, activation energy 0.28 eV  (loss of water)
* C=CCC1=[NH+]S1.O, activation energy 1.14 eV  (loss of water)
* C=CC/C(S)=[NH+]\O, activation energy 1.57 eV  ([1,2] hydrogen shift)


CC(=O)O/C(C)=N/[OH2+]
* Cc1n[o+]c(C)o1.O, activation energy 0.04 eV  (loss of water)
* CC(=O)O/C(C)=[NH+]/O, activation energy 1.18 eV  ([1,2] hydrogen shift)